Calculated reactions, lowest barriers found (gas phase, no zero-point energy; reactants and products apart; closed-shell steps only; machine-learned potential)

Reactions of CS(=O)(=O)OCc1cccs1.O=[O+][O-]

| product | barrier (kcal/mol) | reaction energy (kcal/mol) |
|---|---|---|
| CS(=O)(=O)OC[C@@]12OOO[C@@H]1C=CS2 | 7.1 ± 1.0 | -37.3 ± 1.0 |
| CS(=O)(=O)OCC1=C[C@@H]2OOO[C@@H]2S1 | 7.9 ± 1.0 | -38.0 ± 1.1 |
| CS1(=O)(OCc2cccs2)OOOO1 | 62.8 ± 1.1 | +51.6 ± 1.0 |

Reactions of CC1CN2COC1=C2F

| product | barrier (kcal/mol) | reaction energy (kcal/mol) |
|---|---|---|
| C[C@@H]1CN2CO[C][C@@]12F | 10.1 ± 2.1 | -31.0 ± 2.1 |
| C[C@@H]1C[C@@]12OCN=C2F | 23.0 ± 2.1 | -74.9 ± 2.1 |

Reactions of C=C[Si](C)(SN)/C(C)=C\C

| product | barrier (kcal/mol) | reaction energy (kcal/mol) |
|---|---|---|
| C/C=C(/C)[Si]1(C)CCNS1 | 52.8 ± 0.7 | -12.6 ± 0.7 |
| C=C[Si@@]1(C)SN[C@@H](C)[C@H]1C | 83.3 ± 0.7 | -11.1 ± 0.7 |

Reactions of NC(OCC=O)C(=S)Br

| product | barrier (kcal/mol) | reaction energy (kcal/mol) |
|---|---|---|
| NC1=C(Br)SC(O)CO1 | 35.5 ± 0.6 | -13.5 ± 0.6 |
| N[C@@H]1OC=CO[C@@]1(S)Br | 36.2 ± 0.6 | -4.8 ± 0.7 |
| O[C@@H]1CO[C@H](C(=S)Br)N1 | 37.2 ± 0.7 | -5.7 ± 0.6 |
| NC1=C(Br)SOCCO1 | 45.8 ± 0.6 | +3.4 ± 0.6 |
| Br.NC(=C=S)OCC=O | 49.7 ± 0.6 | +30.4 ± 0.6 |
| N[C@@H]1OCC(=O)S[C@H]1Br | 49.7 ± 0.7 | -23.4 ± 0.6 |
| N=CC(=S)Br.O=CCO | 53.2 ± 0.6 | +12.3 ± 0.6 |
| O=CCO[C@@H]1N[C@@]1(S)Br | 55.3 ± 0.6 | +20.6 ± 0.6 |

Reactions of C#N.COS(C)(=O)=O

| product | barrier (kcal/mol) | reaction energy (kcal/mol) |
|---|---|---|
| COS(C)(=O)(O)C#N | 53.0 ± 0.7 | +49.0 ± 0.6 |
| C=S(=O)(OC)OC=N | 57.2 ± 0.6 | +45.2 ± 0.6 |
| COS(C)(=O)=NC=O | 59.6 ± 0.6 | +7.5 ± 0.6 |
| C/N=C\OS(C)(=O)=O | 66.8 ± 0.6 | -7.6 ± 0.6 |

Reactions of CCC(CC)(CCl)CS[SiH3]

| product | barrier (kcal/mol) | reaction energy (kcal/mol) |
|---|---|---|
| CCC(C)(CC)CS[SiH2]Cl | 72.2 ± 0.7 | -40.8 ± 0.7 |
| CCC(C)(CC)CCl.[SiH2]=S | 74.1 ± 0.7 | +13.9 ± 0.7 |
| CCCC(CC)(CCl)S[SiH3] | 79.3 ± 0.8 | -3.2 ± 0.7 |
| CCC(CC)(CCl)C[SiH2]S | 90.0 ± 2.1 | -12.9 ± 0.7 |
| CC.CC/C(=C\S[SiH3])CCl | 109.2 ± 0.7 | +18.2 ± 0.7 |